Computed activation energies (gas phase, electronic energies; relative to separate molecules; from a machine-learned potential, ±3 kJ/mol)

**C=P(C)(C)C.Nc1ccc[nH]1**
→ CP1(C)(C)CC2NC(N)=CC21: barrier 178 kJ/mol